Easiest reactions found, calculated (gas phase, no zero-point energy; relative to separate molecules; products apart, ions in contact; closed-shell steps only; from a machine-learned potential)

Reactant: COC(Br)C(C)(C)CN
Product: CO[C@H](C)[C@@](C)(Br)CN
Reaction energy: 10 ± 3 kJ/mol
Barrier: 244 ± 3 kJ/mol

Reactant: COC(Br)C(C)(C)CN
Product: C=O.CC(C)(CN)CBr
Reaction energy: 56 ± 3 kJ/mol
Barrier: 389 ± 9 kJ/mol

Reactant: COC(Br)C(C)(C)CN
Product: C=N.COC(Br)C(C)C
Reaction energy: 98 ± 3 kJ/mol
Barrier: 429 ± 3 kJ/mol

Reactant: BNCC(=N)C(C#CS)CC
Product: BNC[C@]1(N)C(=C=S)[C@H]1CC
Reaction energy: 15 ± 3 kJ/mol
Barrier: 123 ± 3 kJ/mol

Reactant: BNCC(=N)C(C#CS)CC
Product: BNCC(=N)C(C=C=S)CC
Reaction energy: -52 ± 3 kJ/mol
Barrier: 192 ± 3 kJ/mol

Reactant: BNCC(=N)C(C#CS)CC
Product: BNC/C(N)=C\C#CS.C=C
Reaction energy: 96 ± 3 kJ/mol
Barrier: 231 ± 3 kJ/mol

Reactant: BNCC(=N)C(C#CS)CC
Product: BNCC(=N)C=C=CS.C=C
Reaction energy: 101 ± 3 kJ/mol
Barrier: 254 ± 3 kJ/mol

Reactant: BNCC(=N)C(C#CS)CC
Product: BN1C=C(S)C(CC)C(=N)C1
Reaction energy: -134 ± 3 kJ/mol
Barrier: 369 ± 9 kJ/mol

Reactant: BNCC(=N)C(C#CS)CC
Product: BNC.CCC(C#N)C#CS
Reaction energy: 44 ± 3 kJ/mol
Barrier: 428 ± 3 kJ/mol

Reactant: CCC1=C(Br)OO1.CN(C)CC=O
Product: CC[C@]1(O/C=C/N(C)C)OO[C@@H]1Br
Reaction energy: -101 ± 4 kJ/mol
Barrier: 148 ± 4 kJ/mol

Reactant: C/N=C1\N=CC1=O.C=C(C)/C=C/Cl
Product: C/N=C1\NC(CC(C)=C=CCl)C1=O
Reaction energy: -59 ± 4 kJ/mol
Barrier: 124 ± 4 kJ/mol

Reactant: C/N=C1\N=CC1=O.C=C(C)/C=C/Cl
Product: C/N=C1\N=CC1(O)CC(C)=C=CCl
Reaction energy: 4 ± 4 kJ/mol
Barrier: 161 ± 4 kJ/mol

Reactant: C/N=C1\N=CC1=O.C=C(C)/C=C/Cl
Product: C=N[C@]1([C@H](CCl)C(=C)C)N=CC1=O
Reaction energy: -81 ± 4 kJ/mol
Barrier: 169 ± 4 kJ/mol

Reactant: CBOC.COCN=C=N
Product: COC/N=C/NB(C)OC
Reaction energy: -213 ± 3 kJ/mol
Barrier: 77 ± 3 kJ/mol

Reactant: CBOC.COCN=C=N
Product: C=N/C=[NH+]\[BH-](C)OC.C=O
Reaction energy: 54 ± 3 kJ/mol
Barrier: 213 ± 3 kJ/mol

Reactant: CBOC.COCN=C=N
Product: CBOC/C(N)=N\COC
Reaction energy: -93 ± 3 kJ/mol
Barrier: 341 ± 3 kJ/mol

Reactant: C/C=C(/C)C(O)[SiH](C)C
Product: C/C=C(/C)C[Si](C)(C)O
Reaction energy: -209 ± 3 kJ/mol
Barrier: 229 ± 3 kJ/mol

Reactant: C/C=C(/C)C(O)[SiH](C)C
Product: C=C/C(C)=C/[SiH](C)C.O
Reaction energy: 22 ± 3 kJ/mol
Barrier: 269 ± 3 kJ/mol

Reactant: C/C=C(/C)C(O)[SiH](C)C
Product: C.C=[SiH]C(O)/C(C)=C\C
Reaction energy: 223 ± 3 kJ/mol
Barrier: 395 ± 3 kJ/mol

Reactant: CN[C@]1(C)NOC[C@@]12CO2
Product: CN[C@]1(C)NOC[C@@H]1C=O
Reaction energy: -91 ± 3 kJ/mol
Barrier: 250 ± 9 kJ/mol

Reactant: CN[C@]1(C)NOC[C@@]12CO2
Product: CNC1(C)NOC=C1CO
Reaction energy: -62 ± 3 kJ/mol
Barrier: 257 ± 3 kJ/mol

Reactant: CN[C@]1(C)NOC[C@@]12CO2
Product: C=C1NOCC12CO2.CN
Reaction energy: 99 ± 3 kJ/mol
Barrier: 285 ± 3 kJ/mol

Reactant: CN[C@]1(C)NOC[C@@]12CO2
Product: C/N=C(\C)C1(CON)CO1
Reaction energy: 40 ± 3 kJ/mol
Barrier: 327 ± 3 kJ/mol

Reactant: C=CN/C(Cl)=C/C
Product: C=CN=C=CC.Cl
Reaction energy: 94 ± 2 kJ/mol
Barrier: 170 ± 2 kJ/mol

Reactant: C=CN/C(Cl)=C/C
Product: C=C[C-](Cl)/[NH+]=C\C
Reaction energy: 115 ± 2 kJ/mol
Barrier: 252 ± 2 kJ/mol

Reactant: C=CN/C(Cl)=C/C
Product: C=C/N=C(\Cl)CC
Reaction energy: -41 ± 2 kJ/mol
Barrier: 252 ± 2 kJ/mol

Reactant: C=CN/C(Cl)=C/C
Product: C/C=C(Cl)/N=C/C
Reaction energy: -37 ± 2 kJ/mol
Barrier: 258 ± 2 kJ/mol

Reactant: C=CN/C(Cl)=C/C
Product: C[C@H]1C[C@H]2N[C@@]12Cl
Reaction energy: 62 ± 2 kJ/mol
Barrier: 274 ± 2 kJ/mol

Reactant: C=CN/C(Cl)=C/C
Product: C/C=C(\Cl)N1CC1
Reaction energy: 60 ± 2 kJ/mol
Barrier: 312 ± 2 kJ/mol

Reactant: C=C/C(=C/CC)OC
Product: C=C[C-](CCC)[O+]=C
Reaction energy: 164 ± 8 kJ/mol
Barrier: 248 ± 1 kJ/mol

Reactant: C=C/C(=C/CC)OC
Product: C/C=C(/OC)C1CC1
Reaction energy: 30 ± 1 kJ/mol
Barrier: 314 ± 1 kJ/mol

Reactant: C=C/C(=C/CC)OC
Product: C=C=C=CCC.CO
Reaction energy: 163 ± 1 kJ/mol
Barrier: 360 ± 1 kJ/mol

Reactant: ClCSPCC1CN1
Product: C1P[NH+]2CC12.[S-]CCl
Reaction energy: 192 ± 3 kJ/mol
Barrier: 197 ± 2 kJ/mol

Reactant: ClCSPCC1CN1
Product: NC/C=C/PSCCl
Reaction energy: -42 ± 2 kJ/mol
Barrier: 257 ± 2 kJ/mol

Reactant: ClCSPCC1CN1
Product: C/N=C/CPSCCl
Reaction energy: -51 ± 2 kJ/mol
Barrier: 285 ± 2 kJ/mol

Reactant: ClCSPCC1CN1
Product: P=CC1CN1.SCCl
Reaction energy: 153 ± 2 kJ/mol
Barrier: 301 ± 2 kJ/mol

Reactant: ClCSPCC1CN1
Product: C1=NC1.CPSCCl
Reaction energy: 131 ± 2 kJ/mol
Barrier: 437 ± 2 kJ/mol

Reactant: C=C1CNC/C(=C(\C)Cl)C1
Product: C=C(Cl)[C@]12CNC[C@@]1(C)C2
Reaction energy: 25 ± 3 kJ/mol
Barrier: 227 ± 3 kJ/mol

Reactant: C=C1CNC/C(=C(\C)Cl)C1
Product: C=C(CN)CC(=C)C(=C)Cl
Reaction energy: 57 ± 3 kJ/mol
Barrier: 243 ± 3 kJ/mol

Reactant: C=C1CNC/C(=C(\C)Cl)C1
Product: C=C=C1CNCC(=C)C1.Cl
Reaction energy: 147 ± 3 kJ/mol
Barrier: 277 ± 3 kJ/mol

Reactant: C=C1CNC/C(=C(\C)Cl)C1
Product: C/C(Cl)=C1\CN2CC2(C)C1
Reaction energy: 25 ± 3 kJ/mol
Barrier: 333 ± 3 kJ/mol

Reactant: C=C1CNC/C(=C(\C)Cl)C1
Product: C=C1CN2C[C@]2([C@H](C)Cl)C1
Reaction energy: 36 ± 3 kJ/mol
Barrier: 333 ± 3 kJ/mol

Reactant: C=C1CNC/C(=C(\C)Cl)C1
Product: C[C@]1(Cl)C[C@]23CNC[C@@]21C3
Reaction energy: 84 ± 3 kJ/mol
Barrier: 335 ± 9 kJ/mol

Reactant: CC(Cl)(CNN)OCO
Product: C=O.CC(=O)CNN.Cl
Reaction energy: 87 ± 3 kJ/mol
Barrier: 102 ± 3 kJ/mol

Reactant: CC(Cl)(CNN)OCO
Product: C=O.CC(O)(Cl)CNN
Reaction energy: 44 ± 3 kJ/mol
Barrier: 224 ± 3 kJ/mol

Reactant: CC(Cl)(CNN)OCO
Product: CC(Cl)(C=N)OCO.N
Reaction energy: -48 ± 3 kJ/mol
Barrier: 287 ± 3 kJ/mol

Reactant: CC(Cl)(CNN)OCO
Product: C=C(Cl)CNN.OCO
Reaction energy: 85 ± 3 kJ/mol
Barrier: 315 ± 3 kJ/mol